Easiest reactions found, calculated (gas phase, no zero-point energy; closed-shell steps only)

reaction, reaction energy, barrier (kcal/mol)
CC#C/C=N/C(=O)Cc1cccs1 >> C=C1SC=C[C@H]1[C@H](C#CC)N=C=O  9 ± 1  34 ± 1
O=C(CC1CO1)/N=C/c1ccccc1 >> CC(=O)CC(=O)/N=C/c1ccccc1  -28 ± 1  62 ± 2
C#CCC(=O)/N=C\c1ccc(N)cc1 >> C#C/C=C(O)\N=C/c1ccc(N)cc1  11 ± 1  60 ± 1
C#CCC(=O)/N=C\c1ccc(N)cc1 >> C#CCC(=O)/N=C\C1=CCC(=N)C=C1  29 ± 1  81 ± 1